Computed reactions and their energies (electronic energies, gas phase; relative to separate molecules; products apart, ions in contact; closed-shell steps only)

CS.N/C=C\C=O
  CSC(N)/C=C\O   reaction energy -17 ± 2 kJ/mol
  CSC(O)/C=C\N   reaction energy -17 ± 2 kJ/mol
  CSC(N)CC=O   reaction energy -35 ± 2 kJ/mol
  NC(CS)CC=O   reaction energy -41 ± 2 kJ/mol


NCc1ccncc1.O=[O+][O-]
  NC(OOO)c1ccncc1   reaction energy -219 ± 3 kJ/mol
  NCC1=CC=N[C@@H]2OOO[C@H]12   reaction energy -109 ± 3 kJ/mol
  NCc1ccnc(OOO)c1   reaction energy -223 ± 3 kJ/mol
  NCc1cc#[n+]cc1.[O-]OO   reaction energy 101 ± 9 kJ/mol
  NCc1ccncc1OOO   reaction energy -181 ± 3 kJ/mol


C=C1C(=N)P1N.CB/C(F)=C/C
  CB[C@@]1(F)CC2=C(N[C@@H]1C)P2N   reaction energy -160 ± 4 kJ/mol


CC(C)=C=NN
  CC(C)C#[N+][NH-]   reaction energy 37 ± 2 kJ/mol
  C=C(C)/C=N/N   reaction energy -66 ± 2 kJ/mol
  CC1=C(NN)C1   reaction energy 112 ± 2 kJ/mol


COCCN.F
  CO.NCCF   reaction energy 17 ± 2 kJ/mol
  C=N.COC.F   reaction energy 104 ± 2 kJ/mol
  COCCF.N   reaction energy 16 ± 2 kJ/mol
  COC[C]N.F.[H][H]   reaction energy 263 ± 2 kJ/mol
  CF.NCCO   reaction energy 10 ± 2 kJ/mol
  NCCOCF.[H][H]   reaction energy 68 ± 2 kJ/mol


O=C/C=C\C(F)(F)F.O=[N+]([O-])O
  O=C[C@@H]1ON(O)O[C@@H]1C(F)(F)F   reaction energy -22 ± 4 kJ/mol
  O=CC(CC(F)(F)F)O[N+](=O)[O-]   reaction energy -74 ± 4 kJ/mol
  O=C=CC(O[NH+]([O-])O)C(F)(F)F   reaction energy 44 ± 4 kJ/mol


NO.O=C/C=C/C(=O)O
  O=C(O)C(/C=C\O)NO   reaction energy -62 ± 3 kJ/mol
  O=CCC(NO)C(=O)O   reaction energy -81 ± 3 kJ/mol
  NOC(C=O)CC(=O)O   reaction energy -61 ± 3 kJ/mol
  NOC(=O)/C=C/C=O.O   reaction energy -9 ± 3 kJ/mol


C=CO.NCc1ccccc1
  NCC1=C[C@@H]2C=C[C@H]1[C@H](O)C2   reaction energy -3 ± 3 kJ/mol
  NC[C@]12C=C[C@H](C=C1)C[C@@H]2O   reaction energy 12 ± 3 kJ/mol
  C[C@@H](O)[C@H]1C=CC=C/C1=C/N   reaction energy -12 ± 3 kJ/mol
  NCC1=CC=CCC1CC=O   reaction energy 6 ± 3 kJ/mol
  NCC1=CC=CC(CC=O)C1   reaction energy 7 ± 3 kJ/mol
  NCC1=CC(CC=O)CC=C1   reaction energy 11 ± 3 kJ/mol
  NC[C@@H]1C=CC=C[C@H]1CC=O   reaction energy 16 ± 3 kJ/mol
  N/C=C1\C=CC=CC1CCO   reaction energy 15 ± 3 kJ/mol
  OCCNCc1ccccc1   reaction energy -68 ± 3 kJ/mol
  NCC1=CCC=CC1/C=C/O   reaction energy 51 ± 3 kJ/mol
  C=C(O)[C@H]1C=C[C@H](CN)C=C1   reaction energy 38 ± 3 kJ/mol


NCc1cccs1.S
  NCC1(S)C=CCS1   reaction energy -2 ± 2 kJ/mol
  NCC1=CC(S)CS1   reaction energy -10 ± 2 kJ/mol
  NC[C@@H]1C=C[C@@H](S)S1   reaction energy 4 ± 2 kJ/mol
  NC[C@@H]1SC=C[C@H]1S   reaction energy -2 ± 2 kJ/mol
  NCC1(S)CC=CS1   reaction energy -1 ± 2 kJ/mol
  NCC1=CCC(S)S1   reaction energy -1 ± 2 kJ/mol


C=COC.CS(=O)/C=C/C=O
  COC1CC(S(C)=O)C=CO1   reaction energy -146 ± 3 kJ/mol
  COC1CO[S+](C)[CH-]C1C=O   reaction energy 25 ± 3 kJ/mol
  C=COCC(C=O)[CH-][S+](C)O   reaction energy 12 ± 3 kJ/mol


CC1(CCl)CC=CO1
  C/C(=C\Cl)C/C=C\O   reaction energy 52 ± 2 kJ/mol
  C/C(=C/Cl)C/C=C\O   reaction energy 50 ± 2 kJ/mol
  C=C(CCl)C/C=C\O   reaction energy 57 ± 2 kJ/mol
  CC(/C=C\C=O)CCl   reaction energy 24 ± 2 kJ/mol
  CCC1(Cl)CC=CO1   reaction energy -3 ± 2 kJ/mol
  C/C(=C\Cl)CCC=O   reaction energy 20 ± 2 kJ/mol
  C=C(CCl)CCC=O   reaction energy 27 ± 2 kJ/mol


O=C/C=C\S.OO
  O.O=C/C=C\[SH]=O   reaction energy -149 ± 2 kJ/mol
  O=CCC(S)OO   reaction energy -59 ± 2 kJ/mol